Easiest reactions found, calculated (gas phase, no zero-point energy; relative to separate molecules; products apart, ions in contact; closed-shell steps only)

Reactant: CCC1C=NCC1(C)C
Product: CCC1C=[NH+][CH-]C1(C)C
Barrier: 75 ± 1 kcal/mol
Reaction energy: 36 ± 1 kcal/mol

Reactant: CCC1C=NCC1(C)C
Product: CC.CC1(C)C=CN=C1
Barrier: 75 ± 1 kcal/mol
Reaction energy: 20 ± 1 kcal/mol

Reactant: CCC1C=NCC1(C)C
Product: CCC1[C]NCC1(C)C
Barrier: 78 ± 1 kcal/mol
Reaction energy: 32 ± 1 kcal/mol

Reactant: CCC1C=NCC1(C)C
Product: C=NCC(CC)=C(C)C
Barrier: 93 ± 1 kcal/mol
Reaction energy: 23 ± 1 kcal/mol

Reactant: CCC1C=NCC1(C)C
Product: C=NCC(CC)C(=C)C
Barrier: 95 ± 1 kcal/mol
Reaction energy: 23 ± 1 kcal/mol

Reactant: CCC1C=NCC1(C)C
Product: C=N/C=C(/CC)C(C)C
Barrier: 95 ± 1 kcal/mol
Reaction energy: 19 ± 1 kcal/mol

* * *

Reactant: CNOC1(Br)OC1=S
Product: CNOC1(Br)SC1=O
Barrier: 5 ± 1 kcal/mol
Reaction energy: -15 ± 1 kcal/mol

Reactant: CNOC1(Br)OC1=S
Product: CNOC(=O)C(=S)Br
Barrier: 19 ± 1 kcal/mol
Reaction energy: -33 ± 1 kcal/mol

* * *

Reactant: CC(=O)/[NH+]=C/N(C)[O-]
Product: CC(=O)/N=C/N(C)O
Barrier: 12 ± 1 kcal/mol
Reaction energy: 4 ± 1 kcal/mol

Reactant: CC(=O)/[NH+]=C/N(C)[O-]
Product: CO/N=C\NC(C)=O
Barrier: 73 ± 1 kcal/mol
Reaction energy: -1 ± 1 kcal/mol

* * *

Reactant: C/C=C1\NN1C.NC1=C(Cl)SN1
Product: C[C@H](C1=NN1C)[C@@]1(N)NS[C@@H]1Cl
Barrier: 24 ± 1 kcal/mol
Reaction energy: -27 ± 1 kcal/mol

Reactant: C/C=C1\NN1C.NC1=C(Cl)SN1
Product: C[C@H](C1=NN1C)[C@@]1(Cl)SN[C@@H]1N
Barrier: 37 ± 1 kcal/mol
Reaction energy: -26 ± 1 kcal/mol

* * *

Reactant: CC=C=C1ON(S)SS1
Product: CC=C=C=O.[S-]SN=[SH+]
Barrier: 6 ± 1 kcal/mol
Reaction energy: -15 ± 1 kcal/mol

* * *

Reactant: CC(C)=C(C)OC(C)(C)C
Product: C=C(C)C.CC(=O)C(C)C
Barrier: 40 ± 1 kcal/mol
Reaction energy: 3 ± 1 kcal/mol

Reactant: CC(C)=C(C)OC(C)(C)C
Product: C=C=C(C)C.CC(C)(C)O
Barrier: 77 ± 1 kcal/mol
Reaction energy: 27 ± 1 kcal/mol

Reactant: CC(C)=C(C)OC(C)(C)C
Product: CC(C)(C)OC1CC1(C)C
Barrier: 80 ± 2 kcal/mol
Reaction energy: 9 ± 1 kcal/mol

Reactant: CC(C)=C(C)OC(C)(C)C
Product: C.C=C(C)[C]OC(C)(C)C
Barrier: 110 ± 1 kcal/mol
Reaction energy: 70 ± 1 kcal/mol

* * *

Reactant: Cc1ccc(NC(=S)NCl)cc1
Product: Cc1ccc(N/C(S)=N\Cl)cc1
Barrier: 31 ± 1 kcal/mol
Reaction energy: 8 ± 1 kcal/mol

Reactant: Cc1ccc(NC(=S)NCl)cc1
Product: Cc1ccc(/N=C(/S)NCl)cc1
Barrier: 38 ± 1 kcal/mol
Reaction energy: 12 ± 1 kcal/mol

Reactant: Cc1ccc(NC(=S)NCl)cc1
Product: Cc1ccc([NH2+]/C([S-])=N/Cl)cc1
Barrier: 41 ± 1 kcal/mol
Reaction energy: 21 ± 1 kcal/mol

Reactant: Cc1ccc(NC(=S)NCl)cc1
Product: Cc1ccc(/N=C(\[S-])[NH2+]Cl)cc1
Barrier: 43 ± 1 kcal/mol
Reaction energy: 28 ± 1 kcal/mol

* * *

Reactant: CC#CNC(=S)NCOC
Product: CC#C/N=C(/S)NCOC
Barrier: 38 ± 1 kcal/mol
Reaction energy: 15 ± 1 kcal/mol

Reactant: CC#CNC(=S)NCOC
Product: CC#C/N=C(\[S-])[NH2+]COC
Barrier: 50 ± 1 kcal/mol
Reaction energy: 27 ± 1 kcal/mol

Reactant: CC#CNC(=S)NCOC
Product: CC=C=[NH+]/C([S-])=N/COC
Barrier: 51 ± 1 kcal/mol
Reaction energy: 29 ± 1 kcal/mol

Reactant: CC#CNC(=S)NCOC
Product: CC#CN.COCN=C=S
Barrier: 56 ± 1 kcal/mol
Reaction energy: 24 ± 1 kcal/mol

Reactant: CC#CNC(=S)NCOC
Product: C=NC(=S)NC#CC.CO
Barrier: 65 ± 1 kcal/mol
Reaction energy: 27 ± 1 kcal/mol

* * *

Reactant: O=[N+]([O-])/C=C/OC(F)(F)F.[CH2-][S+](C)C
Product: C=S(C)(C)=O.O=N/C=C/OC(F)(F)F
Barrier: 55 ± 2 kcal/mol
Reaction energy: -4 ± 1 kcal/mol

Reactant: O=[N+]([O-])/C=C/OC(F)(F)F.[CH2-][S+](C)C
Product: C[S+](C)C.[O-][N+]([O-])=C=COC(F)(F)F
Barrier: 57 ± 1 kcal/mol
Reaction energy: 1 ± 1 kcal/mol

* * *

Reactant: O=C1C=COC1=C=S
Product: S=C1OC2=C1OC=C2
Barrier: 43 ± 1 kcal/mol
Reaction energy: 42 ± 1 kcal/mol

Reactant: O=C1C=COC1=C=S
Product: O=C/C=C1/OC1=C=S
Barrier: 63 ± 2 kcal/mol
Reaction energy: 54 ± 1 kcal/mol

Reactant: O=C1C=COC1=C=S
Product: OC1=C=COC1=C=S
Barrier: 77 ± 1 kcal/mol
Reaction energy: 48 ± 1 kcal/mol

* * *

Reactant: N[C@]12C=N[C@@]1([SiH3])C2
Product: NC1=CN=C([SiH3])C1
Barrier: 20 ± 2 kcal/mol
Reaction energy: -45 ± 1 kcal/mol

Reactant: N[C@]12C=N[C@@]1([SiH3])C2
Product: NC1([SiH3])C=N[C]C1
Barrier: 36 ± 1 kcal/mol
Reaction energy: 25 ± 2 kcal/mol

Reactant: N[C@]12C=N[C@@]1([SiH3])C2
Product: NC1=CNC(=[SiH2])C1
Barrier: 59 ± 2 kcal/mol
Reaction energy: -20 ± 1 kcal/mol

* * *

Reactant: BOC1ONC1=C
Product: BOC1OCC1=N
Barrier: 28 ± 2 kcal/mol
Reaction energy: -37 ± 1 kcal/mol

Reactant: BOC1ONC1=C
Product: B=O.CC1=CON1
Barrier: 43 ± 1 kcal/mol
Reaction energy: -4 ± 1 kcal/mol

Reactant: BOC1ONC1=C
Product: B1C[C@H]2NO[C@@H]2O1
Barrier: 48 ± 1 kcal/mol
Reaction energy: 10 ± 1 kcal/mol

Reactant: BOC1ONC1=C
Product: C=C=[NH+][BH2-]OC=O
Barrier: 79 ± 2 kcal/mol
Reaction energy: -56 ± 1 kcal/mol